Easiest reactions found, calculated (gas phase, no zero-point energy; reactants and products apart; closed-shell steps only; machine-learned potential)

**CC(=O)[C@]12C[C@@]1(Br)CNCN2**
* C=NC[C@]1(Br)C[C@@]1(N)C(C)=O, activation energy 257 ± 3 kJ/mol   energy change 43 ± 3 kJ/mol

**C[C@]1(S)C[C@](O)(C=O)C1=N**
* C[C@]1(S)CC(=O)[C@@H](O)C1=N, activation energy 114 ± 3 kJ/mol   energy change -89 ± 3 kJ/mol
* CC(S)(C#N)C/C(O)=C/O, activation energy 135 ± 3 kJ/mol   energy change -48 ± 3 kJ/mol

**COC1=CC=C=N1**
* CO[C]/C=C\C#N, activation energy 53 ± 9 kJ/mol   energy change -55 ± 9 kJ/mol
* COC1=NC#CC1, activation energy 267 ± 9 kJ/mol   energy change 107 ± 9 kJ/mol
* COC1=NC=C=C1, activation energy 290 ± 9 kJ/mol   energy change 9 ± 9 kJ/mol
* C1=CC2COC1=N2, activation energy 297 ± 9 kJ/mol   energy change 84 ± 9 kJ/mol

**CC(S)(NO)C(=O)C#N**
* CC([S-])([NH2+]O)C(=O)C#N, activation energy 126 ± 3 kJ/mol   energy change 52 ± 3 kJ/mol
* CC(O)(NS)C(=O)C#N, activation energy 232 ± 3 kJ/mol   energy change -104 ± 3 kJ/mol
* CC(=N)S.N#CC(=O)O, activation energy 235 ± 3 kJ/mol   energy change -140 ± 3 kJ/mol
* CC1(S)NOC(=N)C1=O, activation energy 277 ± 3 kJ/mol   energy change -12 ± 3 kJ/mol
* CC1(NO)SC(=N)C1=O, activation energy 284 ± 3 kJ/mol   energy change 5 ± 3 kJ/mol
* C/C([SH2+])=C(\[O-])C#N.N=O, activation energy 291 ± 3 kJ/mol   energy change 319 ± 3 kJ/mol

**B[C@H](C)[C@H](N)O.N#C[C@H]1[C@H]2NN12**
* C[C@@H](B/N=C\[C@H]1[C@H]2NN12)[C@H](N)O, activation energy 13 ± 4 kJ/mol   energy change -172 ± 4 kJ/mol

**O=CC1OCCC1=S**
* O[C@H]1SC2=CCO[C@H]21, activation energy 198 ± 3 kJ/mol   energy change 74 ± 2 kJ/mol
* O=CC1=C(S)CCO1, activation energy 247 ± 2 kJ/mol   energy change -20 ± 2 kJ/mol
* O/C=C1/OCCC1=S, activation energy 262 ± 2 kJ/mol   energy change -26 ± 2 kJ/mol
* O=CCC(=S)/C=C\O, activation energy 262 ± 2 kJ/mol   energy change -34 ± 2 kJ/mol
* O=CC1OCC=C1S, activation energy 275 ± 2 kJ/mol   energy change 4 ± 2 kJ/mol
* C=O.[S-]C1=C[O+]=CC1, activation energy 284 ± 2 kJ/mol   energy change 231 ± 9 kJ/mol
* C1=C2SOCC2OC1, activation energy 327 ± 9 kJ/mol   energy change 74 ± 2 kJ/mol
* CCC(=S)C(=O)C=O, activation energy 360 ± 9 kJ/mol   energy change 3 ± 2 kJ/mol

**C=C[SiH](NC)OC**
* C/C=[SiH]\NC.C=O, activation energy 302 ± 2 kJ/mol   energy change 297 ± 2 kJ/mol
* C/N=[SiH]\OC.C=C, activation energy 312 ± 2 kJ/mol   energy change 213 ± 2 kJ/mol
* CO[Si@H]1[C@H](C)N1C, activation energy 344 ± 9 kJ/mol   energy change 111 ± 2 kJ/mol
* C.C=C[Si](=O)NC, activation energy 350 ± 2 kJ/mol   energy change 33 ± 2 kJ/mol
* CO[SiH]1CCCN1, activation energy 385 ± 2 kJ/mol   energy change -72 ± 2 kJ/mol
* CN[SiH]1CCCO1, activation energy 403 ± 2 kJ/mol   energy change -77 ± 2 kJ/mol
* CO[Si@H]1NC[C@H]1C, activation energy 412 ± 3 kJ/mol   energy change -4 ± 2 kJ/mol

**C=C/C=C(\N)C1=CC(C)C1**
* C/C=C\C(=N)C1=CC(C)C1, activation energy 132 ± 3 kJ/mol   energy change 9 ± 3 kJ/mol
* C=C/C=C(\N)C(=C)/C=C/C, activation energy 148 ± 3 kJ/mol   energy change -24 ± 3 kJ/mol